Hydrogen transfer between molecules, calculated reaction energy (gas phase, no zero-point energy; relative to separate molecules; products in contact)

reaction energy in eV
- C=C(Br)C#CS.C=C(N)PF → C=C(Br)C#C[S-].CC(=[NH2+])PF: -0.31 ± 0.03
- CN=C=CC=O.O=C(O)C(=O)Cl → C[N+]#CCC=O.O=C([O-])C(=O)Cl: +0.38 ± 0.04
- C=C=NC(N)N.O=C1O/C1=C/S → CC#[N+]C(N)N.O=C1O/C1=C/[S-]: +0.18 ± 0.04
- C=C(Br)C#CS.C=C(N)PF → C=C(N)[P-]F.CC(Br)=C=C=[SH+]: +0.79 ± 0.09
- Cn1cnnc1.O=NC1=CCS1 → C=[N+]1C=NN=C1.[O-]/N=C1\CCS1: +1.32 ± 0.09